[4+2] cycloaddition: 6 computed examples (electronic energies, gas phase; relative to separate molecules; ±4 kJ/mol)

(barrier, reaction energy; kJ/mol)
C#CC(=C)C#N.FC1=CN=CC1>>N#CC1=C=C[C@]2(F)CC=N[C@@H]2C1  116  -115
C=C(F)N=C=O.C=C([SiH3])C#N>>N#CC1([SiH3])CC(=O)N=C(F)C1  104  -136
C=NC1=C(Br)C1.N#CN1NC(=O)S1>>N#CN1N[C@]2(CN=C3C[C@]3(Br)O2)S1  188  -37
C1=CSON=C1.C=C=C=COC>>CO[C@H]1C#CC[C@@H]2C=CSON21  104  29
C=C(O)C(C)N.N=CC(=N)C=S>>C[C@H](N)[C@]1(O)CNC(C=S)=CN1  97  -197
CC(=O)C(=O)F.CN=C=CN=O>>C/N=C1/C=NOC(F)(C(C)=O)O1  -1  -174